Computed reactions and their energies (electronic energies, gas phase; relative to separate molecules; ±0.8 kcal/mol)

**C1NC2=C1CS2.N=CCC(O)=S**
→ N=CCC(=O)SCNC1=CCS1: ΔE -67.0 kcal/mol